Calculated relative energies of isomers, kcal/mol (gas phase, electronic energies; best shapes found; ±0.6 kcal/mol)

C/C(C=O)=C(\N)CC=N < CC(=C=O)C(=N)CCN < CC(=C=O)C1(N)CCN1 < CC1=C(O)NC12CCN2
0.0, 8.1, 22.1, 36.6